Computed reactions and barriers (electronic energies, gas phase; relative to separate molecules; products apart, ions in contact; closed-shell steps only; from a machine-learned potential)

reactant: C/C(=C(\Cl)[C:2](F)(C=O)[Cl:3])[NH2:1]
product: CC(/C(Cl)=[C:2](\F)C=O)=[NH:1].[ClH:3]
bonds: broken N1–H4, C2–Cl3; formed Cl3–H4
reaction energy: +0.61 ± 0.03 eV
barrier: 0.81 ± 0.03 eV

reactant: C/C([NH2:1])=[C:2](\Cl)C(F)(Cl)[CH:3]=[O:4]
product: CC(=[NH:1])[C@@:2]1(Cl)[C@](F)(Cl)[C@H:3]1[OH:4]
bonds: broken N1–H5; formed C2–C3, O4–H5
reaction energy: +0.72 ± 0.03 eV
barrier: 1.19 ± 0.03 eV

reactant: C/C(=C(\Cl)[C:2](Cl)(C=O)[F:3])[NH2:1]
product: CC(/C(Cl)=[C:2](\Cl)C=O)=[NH:1].[FH:3]
bonds: broken N1–H4, C2–F3; formed F3–H4
reaction energy: +0.41 ± 0.03 eV
barrier: 1.33 ± 0.03 eV


reactant: CCCN[SH:1].CCc1cc[n:2]([Cl:3])n1
product: CCCN[SH+:1][Cl:3].CCc1cc[n:2][n-]1
bonds: broken N2–Cl3; formed S1–Cl3
reaction energy: +1.58 ± 0.10 eV
barrier: 2.37 ± 0.10 eV

reactant: CCc1nn(Cl)[cH:3][cH:2]1.C[CH2:1]CNS
product: CCC1=NN(Cl)[C@@H:3]([C@H:1](C)CNS)[CH2:2]1
bonds: broken C1–H4; formed C1–C3, H4–C2
reaction energy: -0.26 ± 0.04 eV
barrier: 4.50 ± 0.04 eV


reactant: C=C(C)[CH:4]1[CH2:1]N=[N:2][NH:3]1
product: C=C(C)[CH:4]=[NH:3].[N+](=[CH2:1])=[N-:2]
bonds: broken C1–C4, N2–N3
reaction energy: +0.98 ± 0.02 eV
barrier: 1.78 ± 0.02 eV

reactant: C=C(C)C1[CH2:1]N=[N:2][NH:3]1
product: C=C(C)C([CH:1]=[N+]=[N-:2])[NH2:3]
bonds: broken C1–H4, N2–N3; formed N3–H4
reaction energy: +0.35 ± 0.02 eV
barrier: 2.71 ± 0.02 eV

reactant: CC([CH:3]1N[N:2]=N[CH2:1]1)=[CH2:4]
product: CC1=[CH:3]N[N:2](N=[CH2:1])[CH2:4]1
bonds: broken C1–C3; formed N2–C4
reaction energy: +0.81 ± 0.02 eV
barrier: 3.18 ± 0.02 eV

reactant: C=[C:3](C)[CH:2]1NN=N[CH2:1]1
product: C=[CH:3]C.n1n[cH:1][cH:2][nH]1
bonds: broken C1–H4, C2–C3; formed C3–H4
reaction energy: 0.00 ± 0.02 eV
barrier: 3.22 ± 0.03 eV


reactant: C/C=[N:1]\[SH:2]
product: C/C=[NH+:1]\[S-:2]
bonds: broken S2–H3; formed N1–H3
reaction energy: +0.12 ± 0.01 eV
barrier: 2.05 ± 0.01 eV


reactant: C#C[CH:1](C)N(C)[O:2][NH2:3]
product: C#C/[C:1](C)=[N+](\C)[O-:2].[NH3:3]
bonds: broken C1–H4, O2–N3; formed N3–H4
reaction energy: -1.34 ± 0.03 eV
barrier: 1.16 ± 0.09 eV

reactant: C[CH:2](C#[CH:1])[N:3](ON)[CH3:4]
product: C[CH:2]=C=[CH2:1].NO[N:3]=[CH2:4]
bonds: broken C2–N3, C4–H5; formed C1–H5
reaction energy: +0.38 ± 0.02 eV
barrier: 2.13 ± 0.02 eV


reactant: CC(=S)/C(=[CH:1]/C)[O:2][CH:3](C)[CH3:4]
product: CC(=S)C([CH2:1]C)=[O:2].C[CH:3]=[CH2:4]
bonds: broken O2–C3, C4–H5; formed C1–H5
reaction energy: +0.42 ± 0.03 eV
barrier: 2.13 ± 0.03 eV

reactant: C/C=[C:1](/C(C)=[S:4])[O:2][CH:3](C)C
product: CC=[C:1]=C(C)[SH:4].C[C:3](C)=[O:2]
bonds: broken C1–O2, C3–H5; formed S4–H5
reaction energy: +0.88 ± 0.03 eV
barrier: 2.53 ± 0.03 eV

reactant: C/C=C(\OC(C)C)C([CH3:1])=[S:2]
product: C/C=C(\OC(C)C)C(=[CH2:1])[SH:2]
bonds: broken C1–H3; formed S2–H3
reaction energy: +0.19 ± 0.03 eV
barrier: 2.57 ± 0.03 eV

reactant: CC(=S)/[C:2](OC(C)[CH3:3])=[CH:1]/C
product: CC(=S)[C@@:2]1([CH2:1]C)O[C@H](C)[CH2:3]1
bonds: broken C3–H4; formed C1–H4, C2–C3
reaction energy: +0.05 ± 0.03 eV
barrier: 4.11 ± 0.03 eV


reactant: C=C1O[C@@:1]2(O)[S:2][C@:3]1(N)[C@@H:4]2O
product: C=C(O[C:1](O)=[S:2])/[C:3](N)=[CH:4]/O
bonds: broken C1–C4, S2–C3
reaction energy: -0.30 ± 0.03 eV
barrier: 0.76 ± 0.03 eV

reactant: C=C1O[C@@:1]2(O)[S:2][C@:3]1(N)[C@@H:4]2O
product: C=C(O/[C:1](O)=[CH:4]/O)[C:3](N)=[S:2]
bonds: broken C1–S2, C3–C4
reaction energy: -0.06 ± 0.03 eV
barrier: 1.14 ± 0.03 eV

reactant: C=C1O[C@]2(O)[C@@H](O)[C@@:2]1([NH2:3])[S:1]2
product: C=C1O[C@@](O)([SH:1])[C@@H](O)[C:2]1=[NH:3]
bonds: broken S1–C2, N3–H4; formed S1–H4
reaction energy: -0.37 ± 0.03 eV
barrier: 1.31 ± 0.03 eV


reactant: O=C(Br)C(CO)=[C:2]=C[NH2:1]
product: O=C(Br)/C(CO)=[CH:2]\C=[NH:1]
bonds: broken N1–H3; formed C2–H3
reaction energy: -0.57 ± 0.03 eV
barrier: 2.10 ± 0.03 eV

reactant: N[CH:1]=C=C(CO)C(Br)=[O:2]
product: N[C:1]#C/C(CO)=C(/Br)[OH:2]
bonds: broken C1–H3; formed O2–H3
reaction energy: +0.78 ± 0.03 eV
barrier: 2.13 ± 0.03 eV

reactant: N[CH:1]=[C:2]=C(CO)C(Br)=[O:3]
product: N[c:1]1[cH:2]c(CO)c(Br)[o:3]1
bonds: broken C1–H4; formed C1–O3, C2–H4
reaction energy: -0.79 ± 0.03 eV
barrier: 2.31 ± 0.03 eV

reactant: N[CH:1]=C=[C:2](C(=O)Br)[CH2:3][OH:4]
product: N[CH2:1]C#[C:2]C(=O)Br.[CH2:3]=[O:4]
bonds: broken C2–C3, O4–H5; formed C1–H5
reaction energy: +1.26 ± 0.03 eV
barrier: 2.33 ± 0.03 eV

reactant: NC=C=[C:1](C(Br)=[O:4])[CH2:2][OH:3]
product: NC=C=[C:1]=C(Br)[OH:4].[CH2:2]=[O:3]
bonds: broken C1–C2, O3–H5; formed O4–H5
reaction energy: +2.13 ± 0.03 eV
barrier: 2.43 ± 0.03 eV